Calculated relative energies of isomers, kcal/mol (electronic energies, gas phase; best shapes found)

| isomer | energy |
|---|---|
| CC1=C(O)C(SC=O)NC1 | 0.0 |
| C[C@]12CN=C[C@@]1(O)SCO2 | 2.5 ± 0.7 |
| C[C@]12CN[C@H](C1=O)[C@H](S)O2 | 10.8 ± 0.8 |
| CC1(OC=S)CNC=C1O | 14.7 ± 0.7 |
| C[C@]12CN=C[C@@]1(O)[C@@H](S)O2 | 17.6 ± 0.7 |

| isomer | energy |
|---|---|
| CC1C=CN=C(/N=C/P)C1 | 0.0 |
| [C-]#[N+]/C(CC(=C)C)=N\CP | 22.6 ± 0.7 |
| CC1C=C=N/C(=N\CP)C1 | 37.5 ± 0.7 |

| isomer | energy |
|---|---|
| CC#CC1(O)CCCC1 | 0.0 |
| C=CCC(C)(O)C#CC | 14.2 ± 0.4 |
| C=CCC(C)=C=C(C)O | 14.3 ± 0.4 |
| C=CCC1(C)O/C1=C/C | 19.8 ± 0.4 |

| isomer | energy |
|---|---|
| C=CC#C/C(C)=N/C | 0.0 |
| CC=C=C1C/C1=N\C | 27.7 ± 0.6 |
| CC1=C=C=CCN1C | 40.0 ± 0.6 |
| CN1C2=C=CCC21C | 75.0 ± 2.1 |